Calculated start, saddle point and product (electronic energies, gas phase; ±1.3 kcal/mol)

OC1=C[C@@H]2C(=S)[C@H]12 → OC1=CC(=S)C=C1 (ring opening)

11
reactant, positions in Å
O -1.10 1.75 -0.96
C -0.75 0.57 -0.42
C -1.17 -0.07 0.68
C -0.01 -1.05 0.63
C 1.26 -0.31 0.61
S 2.69 -0.06 1.27
C 0.47 -0.27 -0.65
H -0.63 1.87 -1.79
H -1.84 0.18 1.49
H -0.05 -2.12 0.73
H 0.84 -0.68 -1.58

11
transition state, 9.6 kcal/mol above the reactant
O -1.40 1.43 -1.21
C -0.76 0.55 -0.43
C -1.18 -0.10 0.65
C 0.04 -0.87 1.01
C 1.29 -0.32 0.58
S 2.85 -0.73 0.94
C 0.68 0.16 -0.63
H -0.79 1.77 -1.87
H -2.11 -0.06 1.21
H 0.01 -1.90 1.34
H 1.10 -0.11 -1.59

11
product, -57.0 kcal/mol relative to the reactant
O -1.46 1.21 -1.26
C -0.58 0.50 -0.54
C -1.08 -0.24 0.65
C -0.03 -0.87 1.20
C 1.17 -0.56 0.39
S 2.67 -1.12 0.70
C 0.75 0.31 -0.70
H -1.00 1.63 -1.99
H -2.11 -0.24 0.96
H -0.01 -1.50 2.07
H 1.40 0.70 -1.46

Bond lengths, start to saddle to product (Å; atoms in order): C4–C7 1.57, 2.03, 2.37